Calculated relative energies of isomers, kJ/mol (electronic energies, gas phase; best shapes found)

isomer,energy
PC1CCCSC1,0
CC1(P)CCCS1,5 ± 2
CCCSC(C)=P,57 ± 2
CC(=P)CCCS,69 ± 2
C/C(P)=C\CCS,83 ± 2
C=C(P)CCCS,86 ± 2

isomer,energy
CC1=CCC=C1Cl,0
CC1=C(Cl)CC=C1,0
CC1=CC=CC1Cl,13 ± 2

isomer,energy
C=C=C1CC(=O)[C@H](S)[C@@H]1C,0
C=C/C(=C\C)CC(=O)C=S,25 ± 3
C=C=C(CC)CC(=O)C=S,81 ± 3
C=CC(S)C(=O)CC#CC,83 ± 3

isomer,energy
CCC[C@@H]1CC[C@H](O)[C@@H]1F,0
CCC[C@H](C)[C@@](C)(F)C=O,22 ± 3
CCC[C@H](C)[C@H](F)CC=O,31 ± 3
CCC[C@H](C)[C@]1(F)C[C@@H]1O,107 ± 3

isomer,energy
COC(C)N(C=O)CO,0
COC1COCN1CO,95 ± 3
C=C(OC)N(CO)CO,105 ± 3

isomer,energy
FC(F)(F)ONC(=S)Nc1ccc(Cl)cc1,0
FC(F)(F)O/N=C(\[S-])[NH2+]c1ccc(Cl)cc1,99 ± 5
FC(F)(F)O/N=C([S-])/[NH+]=C1/C=CC(Cl)=CC1,164 ± 5

isomer,energy
CC/C=N/C(=S)NCCl,0
S=C(NCCl)NC1CC1,29 ± 3
S/C(=N/CCl)NC1CC1,88 ± 3
S/C(=N/C1CC1)NCCl,100 ± 3
[S-]/C(=N\CCl)[NH2+]C1CC1,147 ± 3
[S-]/C(=N\C1CC1)[NH2+]CCl,153 ± 3

isomer,energy
BrC1C=CC=CC=C1,0
Br[C@@H]1[C@@H]2C=CC=C[C@H]12,36 ± 2
Br[C@H]1[C@H]2C=C[C@@H]3[C@H]2[C@H]13,102 ± 2

isomer,energy
N=C(N)SCl,0
NC(=S)NCl,56 ± 1
N/C(S)=N\Cl,72 ± 1
N=C(S)NCl,116 ± 2
[NH3+]/C([S-])=N/Cl,153 ± 2
N=C([S-])[NH2+]Cl,206 ± 2

isomer,energy
C/C(O)=[NH+]/C1=CCC1,0
CC(=[OH+])N=C1CCC1,14 ± 2
C=C(O)[NH+]=C1CCC1,26 ± 2
CCC=C=NC(C)=[OH+],63 ± 2
C[C@]1(O)[NH+]=C2CC[C@H]21,130 ± 2